Calculated relative energies of isomers, eV (electronic energies, gas phase; best shapes found; machine-learned potential, ±0.02 eV)

isomer,energy
N#CC1CCCN1N,0.00
CCCC(C#N)N=N,0.39
N=C=CCC/C=N/N,1.22
N=C=CCCCN=N,1.43

---

isomer,energy
C[N+]1=C(CCl)CS[BH2-]1,0.00
BN(C)C1(CCl)CS1,0.33
BN(C)/C(=C\S)CCl,0.48
BN(C)/C(=C/Cl)CS,0.51
BN(C)/C(=C\Cl)CS,0.57
BSC/C(CCl)=N\C,0.80